Calculated reactions, lowest barriers found (electronic energies, gas phase; products apart; from a machine-learned potential, ±0.5 kcal/mol)

CC[C@]1(F)C[C@H]1N
1. CCC(C)(F)C=N; barrier 53 kcal/mol, energy change -17 kcal/mol
2. C=C(N)C(F)CC; barrier 70 kcal/mol, energy change -15 kcal/mol
CCC[Se](C)=O
1. C=CC.C[Se]O; barrier 26 kcal/mol, energy change +2 kcal/mol  (loss of propene)
2. [CH2-][Se+](O)CCC; barrier 42 kcal/mol, energy change +19 kcal/mol  ([1,3] hydrogen shift)
3. [CH2-][Se+](C)OCC; barrier 85 kcal/mol, energy change +28 kcal/mol  ([1,3] shift of a group)